Computed reactions and their energies (gas phase, no zero-point energy; reactants and products apart; machine-learned potential, ±0.8 kcal/mol)

# CSC(=O)[C@@]1(C)O[C@@H]2N[C@@H]2P1
1. CSC(=O)C1(C)OC=[NH+][CH-]P1; energy change 16.0 kcal/mol  (ring opening)
2. CSC(=O)C1(C)OCC(=N)P1; energy change -12.7 kcal/mol
3. CSC(=O)[C@@](C)(O)P[C@@H]1C=N1; energy change 22.4 kcal/mol
4. CSC(=O)C1(C)OC=C(N)P1; energy change -12.3 kcal/mol
5. CSC(=O)/C(C)=P\[C@H]1N[C@H]1O; energy change 11.4 kcal/mol
6. CSC(=O)C1(C)OCN=CP1; energy change -8.7 kcal/mol
7. CSC(=O)/C(C)=P/[C@H]1N[C@H]1O; energy change 10.5 kcal/mol
# CCC1CC(=O)N1CS
1. C=S.CCC1CC(O)=N1; energy change 41.4 kcal/mol
2. CCC1CC(=O)[NH+]1C[S-]; energy change 38.5 kcal/mol  ([1,3] hydrogen shift)
3. C=CCC.O=C=NCS; energy change 19.8 kcal/mol  (retro-[2+2] cycloaddition)
4. C=NC(=O)CC(S)CC; energy change 6.8 kcal/mol
5. CCC(C=C=O)NCS; energy change 21.4 kcal/mol
# O[C@@H]1C=N[C@@H]1Cl.[SiH3][C@H]1C[C@@H]1S
1. O[C@@H]1CN([SiH2][C@H]2C[C@@H]2S)[C@@H]1Cl; energy change -48.3 kcal/mol  (addition)
# BC1CC1(C)C.SC1C=CCC1
1. CC1(C)C[C@@H]1B[C@@H]1CCC[C@H]1S; energy change -29.6 kcal/mol  (addition)
2. CC1(C)C[C@@H]1B[C@@H]1CC[C@@H](S)C1; energy change -29.4 kcal/mol  (addition)
# OCSCC1(Cl)CCC=N1
1. Cl.OCSCC1=NC=CC1; energy change 11.9 kcal/mol  (loss of hydrogen chloride)
2. Cl.OCSCC1=CCC=N1; energy change 11.6 kcal/mol  (loss of hydrogen chloride)
3. C=O.SCC1(Cl)CCC=N1; energy change 17.2 kcal/mol  (loss of formaldehyde)
4. C=S.OCC1(Cl)CCC=N1; energy change 24.4 kcal/mol
5. CSCO.ClC1=NC=CC1; energy change 22.5 kcal/mol
6. [C-]#[N+]C(Cl)(CC)CSCO; energy change 20.2 kcal/mol
# COC=C=NN.NC(=O)CS
1. CO/C=C(\N=N)C(N)(O)CS; energy change -14.3 kcal/mol  (addition)
2. COC(/C=N\N)OC(=N)CS; energy change -18.8 kcal/mol  (addition)